Calculated start, saddle point and product (gas phase, electronic energies; ±1.4 kcal/mol)

C[C@H](F)C[C@@H]1C[C@@]1(N)[SiH3] → CC(F)CCCC(N)=[SiH2]

23
reactant, positions in Å
C -0.90 0.21 2.93
C -1.69 0.15 1.64
F -2.91 -0.46 1.91
C -1.02 -0.62 0.52
C 0.25 0.04 0.06
C 0.18 1.27 -0.80
C 0.68 -0.03 -1.40
N -0.26 -0.66 -2.31
Si 2.49 -0.19 -1.78
H -0.67 -0.80 3.27
H 0.03 0.75 2.78
H -1.48 0.72 3.70
H -1.92 1.16 1.29
H -1.71 -0.70 -0.31
H -0.81 -1.63 0.88
H 1.07 0.02 0.77
H -0.80 1.57 -1.13
H 0.88 2.07 -0.63
H -0.05 -1.65 -2.42
H -0.20 -0.24 -3.23
H 2.87 -1.62 -1.82
H 2.79 0.40 -3.10
H 3.29 0.50 -0.74

23
transition state, 59.4 kcal/mol above the reactant
C -0.50 -0.01 3.22
C -1.24 -0.21 1.92
F -2.19 -1.23 2.12
C -0.36 -0.63 0.75
C 0.51 0.49 0.25
C 0.08 1.23 -0.98
C 0.41 0.34 -2.16
N -0.34 0.46 -3.29
Si 1.71 -0.87 -1.77
H 0.01 -0.94 3.49
H 0.24 0.78 3.12
H -1.19 0.26 4.01
H -1.81 0.68 1.65
H -1.01 -0.97 -0.06
H 0.24 -1.49 1.06
H 1.10 1.02 0.99
H -1.00 1.37 -0.94
H 0.54 2.21 -1.08
H -0.16 -0.16 -4.06
H -0.73 1.35 -3.53
H 1.36 -2.16 -1.14
H 2.46 -1.22 -3.01
H 1.99 -0.07 -0.46

23
product, 12.3 kcal/mol relative to the reactant
C -0.96 0.17 3.09
C -1.26 -0.31 1.69
F -2.16 -1.38 1.80
C -0.05 -0.80 0.92
C 0.84 0.34 0.43
C 0.31 1.01 -0.84
C 0.50 0.24 -2.12
N -0.19 0.78 -3.17
Si 1.73 -1.04 -2.36
H -0.51 -0.64 3.67
H -0.26 1.00 3.06
H -1.87 0.50 3.58
H -1.78 0.47 1.12
H -0.40 -1.38 0.07
H 0.52 -1.47 1.56
H 0.94 1.10 1.20
H -0.76 1.21 -0.74
H 0.79 1.99 -0.97
H -0.04 0.39 -4.08
H -0.39 1.77 -3.16
H 1.79 -2.00 -1.24
H 1.47 -1.71 -3.65
H 1.85 -0.03 0.24

Changing bonds at start, saddle and product (Å; atoms numbered as listed): C5–C7 1.52, 2.41, 2.57; Si9–H23 1.48, 1.57, 2.79; C5–H23 3.18, 1.73, 1.09